[1,6] hydrogen shift, calculated barrier and reaction energy (gas phase, electronic energies; closed-shell steps only; machine-learned potential, ±0.03 eV)

(barrier, reaction energy; eV)
- CCC(=C=C=S)N(C)O → CCC(=C=C=[SH+])N(C)[O-]: 1.35, +0.28
- CC(=O)/C=C(C)/N=N\[SiH2]O → CC(=O)CC(C)=[N+]=N[SiH2][O-]: 1.55, +0.83
- CN=C=C(C)/C=C\O → C=N[C]/C(C)=C\CO: 2.63, +1.06
- COC1=C=NC=C(O)C1 → COC1=CC(O)C=N[C]1: 2.35, +0.45